Calculated reaction energies (electronic energies, gas phase; products apart, ions in contact; closed-shell steps only; ±3 kJ/mol)

N=C(CP)N/C=C(/S)Br
* PCc1[nH]c(S)c[nH+]1.[Br-], ΔE = -102 kJ/mol
* Br.N=C(CP)NC=C=S, ΔE = 116 kJ/mol
* N#CCP.N=CC(S)Br, ΔE = 65 kJ/mol
* PCC1=N[C@H]([C@@H](S)Br)N1, ΔE = 67 kJ/mol
* CP.N=C=N/C=C(/S)Br, ΔE = 118 kJ/mol

O[C@H]1NCNO[C@@H]1Cl
* NCNOC(Cl)C=O, ΔE = 46 kJ/mol
* O[C@@H]1ONCN[C@H]1Cl, ΔE = -10 kJ/mol
* ClC1C=NCNO1.O, ΔE = 52 kJ/mol
* [O-][NH+]1CNC(O)C1Cl, ΔE = 76 kJ/mol